Computed reactions and barriers (gas phase, electronic energies)

C=C1OC1(C)/C(=N/C=[N:2]/N)[OH:1]>>C=C1OC1(C)C(/N=C\[NH:2]N)=[O:1]
broken O1-H3; formed N2-H3
activation energy 5 ± 1 kcal/mol, energy change -3 ± 1 kcal/mol

C[C:3]1(/C(O)=N/C=N/N)C(=[CH2:1])[O:2]1>>C[C:3]1(/C(O)=N/C=N/N)C(=[O:2])[CH2:1]1
broken O2-C3; formed C1-C3
activation energy 26 ± 2 kcal/mol, energy change -11 ± 1 kcal/mol

C=C1[O:1][C:2]1(/C(O)=N/C=N/N)[CH3:3]>>C=C([OH:1])[C:2](/C(O)=N/C=N/N)=[CH2:3]
broken O1-C2, C3-H4; formed O1-H4
activation energy 51 ± 1 kcal/mol, energy change -26 ± 1 kcal/mol

C=C1OC1(C)/C(O)=N/[CH:1]=N/[NH2:2]>>C=C1OC1(C)/C(O)=N/[C-:1]=N/[NH3+:2]
broken C1-H3; formed N2-H3
activation energy 63 ± 1 kcal/mol, energy change 53 ± 1 kcal/mol

BO/C(=C/[OH:1])C(C)=[CH2:2]>>BOC(C=[O:1])=C(C)[CH3:2]
broken O1-H3; formed C2-H3
activation energy 23 ± 1 kcal/mol, energy change -12 ± 1 kcal/mol

CC(/C(O[BH2:1])=[CH:2]\O)=[CH2:3]>>CC1=C([CH2:2]O)O[BH:1][CH2:3]1
broken B1-H4; formed B1-C3, C2-H4
activation energy 63 ± 1 kcal/mol, energy change -28 ± 1 kcal/mol